Calculated reactions, lowest barriers found (gas phase, electronic energies; products apart; closed-shell steps only; from a machine-learned potential)

CC(C)ONC(N=N)OCCl
1. CC(C)ON/C=N/N.O=CCl; activation energy 39.6 ± 0.8 kcal/mol, reaction energy -0.6 ± 0.8 kcal/mol
2. CC(C)O.N=NC(=N)OCCl; activation energy 58.7 ± 0.9 kcal/mol, reaction energy -23.9 ± 0.8 kcal/mol
3. CC(C)ON/C(=N\N)OCCl; activation energy 66.1 ± 0.8 kcal/mol, reaction energy -11.7 ± 0.8 kcal/mol

* * *

C=C(N)C(=O)N(C)N
1. C/C(N)=C(/[O-])[N+](C)=N; activation energy 40.4 ± 0.6 kcal/mol, reaction energy 23.8 ± 2.1 kcal/mol
2. CN(N)C1(O)CC1=N; activation energy 59.6 ± 0.6 kcal/mol, reaction energy 46.9 ± 0.6 kcal/mol
3. C=C1NC1(O)N(C)N; activation energy 61.4 ± 0.6 kcal/mol, reaction energy 47.9 ± 0.6 kcal/mol
4. CC(=N)C(=O)N(C)N; activation energy 66.1 ± 0.6 kcal/mol, reaction energy -1.4 ± 0.6 kcal/mol
5. C=NC(=O)C(=C)N.N; activation energy 79.8 ± 0.6 kcal/mol, reaction energy 1.4 ± 0.6 kcal/mol

* * *

C=C1CCC(C)(CCl)S1
1. CC(=S)CC/C(C)=C/Cl; activation energy 61.8 ± 0.6 kcal/mol, reaction energy 17.5 ± 0.6 kcal/mol
2. C=C(CCl)CCC(C)=S; activation energy 62.3 ± 0.6 kcal/mol, reaction energy 18.7 ± 0.6 kcal/mol
3. CC(=S)CC/C(C)=C\Cl; activation energy 63.0 ± 0.6 kcal/mol, reaction energy 16.6 ± 0.6 kcal/mol
4. C=C(S)CC/C(C)=C\Cl; activation energy 70.8 ± 0.6 kcal/mol, reaction energy 21.4 ± 0.6 kcal/mol

* * *

CC(C)(CO)CC1=CC1
1. CC1(C)COC2(CC2)C1; activation energy 46.8 ± 0.4 kcal/mol, reaction energy -33.2 ± 0.4 kcal/mol
2. CC#CCC(C)(C)CO; activation energy 62.1 ± 2.0 kcal/mol, reaction energy -22.8 ± 0.4 kcal/mol
3. C=C1C=C1.CC(C)CO; activation energy 76.7 ± 2.0 kcal/mol, reaction energy 30.4 ± 0.4 kcal/mol